Reactions found by calculation (electronic energies, gas phase; products apart)

reactant: C[C:1]1([CH:2]2O[CH2:3]2)C[S+:4]1C
product: C[C:1]1(C[S:4]C)[CH:2]=[O+][CH2:3]1
bonds: broken C1-S4, C2-C3; formed C1-C3
reaction energy: 9.1 ± 0.6 kcal/mol
barrier: 34.9 ± 0.6 kcal/mol

reactant: C[C:1]1([CH:2]2O[CH2:3]2)C[S+:4]1C
product: C/[C:1](C[S:4]C)=[CH:2]\[O+]=[CH2:3]
bonds: broken C1-S4, C2-C3
reaction energy: 15.6 ± 0.6 kcal/mol
barrier: 42.2 ± 0.6 kcal/mol

reactant: C[C:1]1([CH:2]2CO2)C[S+:3]1C
product: C[CH:1](C[S:3]C)[C:2]1=[O+]C1
bonds: broken C1-S3, C2-H4; formed C1-H4
reaction energy: 21.3 ± 0.6 kcal/mol
barrier: 42.3 ± 0.6 kcal/mol

reactant: C[S+:3]1C[C:2]1(C1CO1)[CH3:1]
product: C[S+:3]1C[CH:2](C2CO2)[CH2:1]1
bonds: broken C1-H4, C2-S3; formed C1-S3, C2-H4
reaction energy: 2.1 ± 0.6 kcal/mol
barrier: 53.5 ± 0.6 kcal/mol

reactant: C[S+]1C[C:2]1([CH3:1])[CH:3]1C[O:4]1
product: C[S+]1C/[C:2]1=[CH:3]\C[O:4][CH3:1]
bonds: broken C1-C2, C3-O4; formed C1-O4
reaction energy: 18.4 ± 0.6 kcal/mol
barrier: 98.2 ± 0.6 kcal/mol

reactant: C[S+]1C[C:2]1([CH3:1])[CH:3]1C[O:4]1
product: C[S+]1C/[C:2]1=[CH:3]/C[O:4][CH3:1]
bonds: broken C1-C2, C3-O4; formed C1-O4
reaction energy: 18.4 ± 0.6 kcal/mol
barrier: 98.3 ± 0.6 kcal/mol

* * *

reactant: C=N[N:1](C#[C:2]CCN)[N:3](C)[OH:4]
product: C=N[N:1]=C=[CH:2]CCN.C[N:3]=[O:4]
bonds: broken N1-N3, O4-H5; formed C2-H5
reaction energy: -2.6 ± 0.8 kcal/mol
barrier: 30.6 ± 0.8 kcal/mol

reactant: C[N:3]([N:2](C#CCCN)N=[CH2:1])[OH:4]
product: C[N:3]=[O:4].NCCC#C/[N:2]=N\[CH3:1]
bonds: broken N2-N3, O4-H5; formed C1-H5
reaction energy: 13.1 ± 0.8 kcal/mol
barrier: 46.5 ± 0.9 kcal/mol

reactant: C=NN(C#CCCN)[N:1]([CH3:2])[OH:3]
product: C=NN(C#CCCN)[N:1]=[CH2:2].[OH2:3]
bonds: broken N1-O3, C2-H4; formed O3-H4
reaction energy: -22.1 ± 0.8 kcal/mol
barrier: 47.6 ± 0.8 kcal/mol

reactant: C=NN(N(C)O)[C:1]#C[CH2:2][CH2:3][NH2:4]
product: C=NN(N(C)O)[CH:1]=C=[CH2:2].[CH2:3]=[NH:4]
bonds: broken C2-C3, N4-H5; formed C1-H5
reaction energy: 22.1 ± 0.8 kcal/mol
barrier: 50.7 ± 0.8 kcal/mol

* * *

reactant: CCC[C:1](C)(C#C[CH2:3]N)[Cl:2]
product: CCC[C:1](C)=C=C=[CH:3]N.[ClH:2]
bonds: broken C1-Cl2, C3-H4; formed Cl2-H4
reaction energy: 19.5 ± 0.7 kcal/mol
barrier: 48.2 ± 0.7 kcal/mol

reactant: CCC[C:1](C#CCN)([CH3:2])[Cl:3]
product: CCC[C:1](C#CCN)=[CH2:2].[ClH:3]
bonds: broken C1-Cl3, C2-H4; formed Cl3-H4
reaction energy: 16.4 ± 0.7 kcal/mol
barrier: 48.4 ± 0.7 kcal/mol

reactant: CC[CH2:1][C:2](C)(C#CCN)[Cl:3]
product: CC/[CH:1]=[C:2](/C)C#CCN.[ClH:3]
bonds: broken C1-H4, C2-Cl3; formed Cl3-H4
reaction energy: 13.8 ± 0.7 kcal/mol
barrier: 49.6 ± 0.7 kcal/mol

reactant: CCC[C:1](C)([Cl:2])[C:3]#[C:4]CN
product: CCC[C:1]1(C)[C:3]([Cl:2])=[C:4]1CN
bonds: broken C1-Cl2; formed C1-C4, Cl2-C3
reaction energy: 19.0 ± 0.7 kcal/mol
barrier: 57.9 ± 2.1 kcal/mol

reactant: CCCC(C)(Cl)C#[C:1][CH2:2][NH2:3]
product: CCCC(C)(Cl)C#[CH:1].[CH2:2]=[NH:3]
bonds: broken C1-C2, N3-H4; formed C1-H4
reaction energy: 25.1 ± 0.7 kcal/mol
barrier: 72.5 ± 0.7 kcal/mol

reactant: CCCC(C)(Cl)[C:1]#[C:2]C[NH2:3]
product: CCCC(C)(Cl)/[CH:1]=[C:2]1\C[NH:3]1
bonds: broken N3-H4; formed C1-H4, C2-N3
reaction energy: 6.5 ± 0.7 kcal/mol
barrier: 94.1 ± 0.7 kcal/mol

* * *

reactant: CC1(C[SH:3])C(=[CH2:1])C1=[NH:2]
product: CC12C[S:3][CH2:1]C1=C2[NH2:2]
bonds: broken S3-H4; formed C1-S3, N2-H4
reaction energy: -7.7 ± 0.6 kcal/mol
barrier: 37.1 ± 0.7 kcal/mol

reactant: C[C:2]1([CH2:3][SH:4])C(=N)C1=[CH2:1]
product: C[C:2]1=C([CH3:1])C1=N.[CH2:3]=[S:4]
bonds: broken C2-C3, S4-H5; formed C1-H5
reaction energy: 21.6 ± 0.6 kcal/mol
barrier: 43.2 ± 0.6 kcal/mol

reactant: C=[C:1]1C(C)(CS)[C:2]1=[NH:3]
product: C=[CH:1]C(C)(CS)[C:2]#[N:3]
bonds: broken C1-C2, N3-H4; formed C1-H4
reaction energy: -43.6 ± 0.6 kcal/mol
barrier: 62.5 ± 0.6 kcal/mol